Easiest reactions found, calculated (gas phase, electronic energies; products apart; closed-shell steps only; machine-learned potential)

CC(=O)[B-]1(O/C(C)=N\C=[NH2+])CC1
- CC(=O)[B-]1(O/C(C)=[NH+]\C=N)CC1: ΔE 0.12 ± 0.04 eV, activation energy 2.01 ± 0.04 eV  ([1,3] hydrogen shift)
- CC(=O)[B-]1([OH+]/C(C)=N\C=N)CC1: ΔE 1.46 ± 0.04 eV, activation energy 2.62 ± 0.04 eV  ([1,5] hydrogen shift)
- CC1=NC(N)CC(=O)[B-]2(CC2)[OH+]1: ΔE 1.14 ± 0.04 eV, activation energy 3.27 ± 0.04 eV

---

C=NC(=O)C(=S)N(S)CC
- CC/[N+]([S-])=C1\SCN=C1O: ΔE -0.68 ± 0.03 eV, activation energy 0.45 ± 0.03 eV
- C=NC1(O)SN(CC)C1=S: ΔE 0.38 ± 0.03 eV, activation energy 1.21 ± 0.03 eV
- CCN1SCNC(=O)C1=S: ΔE -0.93 ± 0.03 eV, activation energy 2.07 ± 0.03 eV
- C=C.C=NC(=O)/C(S)=N\S: ΔE 1.34 ± 0.03 eV, activation energy 2.40 ± 0.03 eV  (loss of ethylene)
- C=C.C=NC(=O)C(=S)NS: ΔE 0.92 ± 0.03 eV, activation energy 3.22 ± 0.03 eV  (loss of ethylene)
- C#N.CCN(S)C(=S)C=O: ΔE 0.53 ± 0.03 eV, activation energy 3.37 ± 0.03 eV  (loss of hydrogen cyanide)
- C=NC1OSN(CC)C1=S: ΔE 0.63 ± 0.03 eV, activation energy 4.03 ± 0.09 eV

---

CCc1ncccn1
- C/C=C1\N=CC=CN1: ΔE 1.03 ± 0.02 eV, activation energy 3.24 ± 0.02 eV  ([1,3] hydrogen shift)
- C1=NC2(CC2)N=CC1: ΔE 1.64 ± 0.02 eV, activation energy 3.28 ± 0.02 eV
- CC=C1N=CCC=N1: ΔE 1.17 ± 0.02 eV, activation energy 3.28 ± 0.02 eV  ([1,5] hydrogen shift)
- CCC1=NC=C=CN1: ΔE 2.53 ± 0.02 eV, activation energy 5.29 ± 0.02 eV

---

C[C@@H]1NC=C[C@]1(C)[SiH3]
- C/C=[NH+]\[CH-]/C=C(\C)[SiH3]: ΔE 1.45 ± 0.03 eV, activation energy 3.11 ± 0.09 eV  (ring opening)
- C.CC1([SiH3])C=CN=C1: ΔE 0.41 ± 0.02 eV, activation energy 3.51 ± 0.09 eV  (loss of methane)

---

C/C=C(\Br)C(=O)C(C)O
- C=CC(=O)/C(Br)=C/C.O: ΔE 0.70 ± 0.03 eV, activation energy 3.11 ± 0.03 eV  (loss of water)

---

FC(F)c1ncccn1
- FC(F)=C1N=CCC=N1: ΔE 1.39 ± 0.03 eV, activation energy 3.61 ± 0.03 eV  ([1,5] hydrogen shift)
- FC=C1N=CC(F)C=N1: ΔE 1.56 ± 0.03 eV, activation energy 4.31 ± 0.03 eV  ([1,5] shift of a group)
- FC(F)C1=NC=C=CN1: ΔE 2.54 ± 0.03 eV, activation energy 5.37 ± 0.03 eV